Calculated reaction energies (electronic energies, gas phase; reactants and products apart; ±3 kJ/mol)

reaction, reaction energy (kJ/mol)
S=C=NCC1CCC1.[SiH4]>>[SiH3]N(C=S)CC1CCC1,-130
S=C=NCC1CCC1.[SiH4]>>[SiH3]S/C=N/CC1CCC1,-100
S=C=NCC1CCC1.[SiH4]>>[SiH3]/C(S)=N\CC1CCC1,-22
S=C=NCC1CCC1.[SiH4]>>[H][H].[SiH3]C1(CN=C=S)CCC1,33
S=C=NCC1CCC1.[SiH4]>>[H][H].[SiH3]C(N=C=S)C1CCC1,31